Isomers by computed energy, kJ/mol (gas phase, electronic energies; best shapes found; ±2 kJ/mol)

C=C1CC(F)CCS1 < C=C1CCSC1CF < FC[C@]12C[C@H]1CCS2 < C=CCCC(=S)CF < C=C[C@@H]1C[C@@]1(S)CF < FCC1=CC1CCS
0, 26, 51, 96, 122, 239